Isomers, calculated energies in kcal/mol (gas phase, no zero-point energy; best shapes found)

| isomer | energy |
|---|---|
| C=C1OCCC1=O | 0.0 |
| C=CC(=C)OC=O | 6.1 ± 0.3 |
| C=C1OCOC1=C | 15.3 ± 0.3 |
| C=C=C(C)OC=O | 20.6 ± 0.3 |
| C#CC(=C)OCO | 42.5 ± 0.3 |
| C1OC2=C(CC2)O1 | 53.4 ± 0.3 |

---

| isomer | energy |
|---|---|
| C=C/C=C\[SiH3] | 0.0 |
| CC=C=C[SiH3] | 9.3 ± 0.4 |
| CCC1=C[SiH2]1 | 12.5 ± 0.4 |
| C#CC(C)[SiH3] | 14.4 ± 0.4 |
| C/C=C/C=[SiH2] | 15.2 ± 0.4 |
| CC1=CC1[SiH3] | 32.1 ± 0.4 |

---

| isomer | energy |
|---|---|
| O=CCCC/N=C\N=S | 0.0 |
| O=CCC/C=N/CN=S | 2.0 ± 2.1 |
| O/C=C\CC/N=C/N=S | 5.1 ± 2.1 |
| O/C=C\CC/N=C\N=S | 5.4 ± 2.1 |
| O=CCC/C=N\CN=S | 6.3 ± 2.1 |
| S/N=C/N1CCC=CO1 | 12.5 ± 2.1 |
| S=NCN1CCC=CO1 | 35.3 ± 2.1 |

---

| isomer | energy |
|---|---|
| C/C=C\SCC(N)=O | 0.0 |
| CC1CSC=C(N)O1 | 10.6 ± 0.6 |
| C=CCS/C=C(/N)O | 19.3 ± 0.6 |
| CC(O)CSC=C=N | 32.4 ± 0.6 |
| C=C(C)OC(N)C=S | 32.8 ± 0.6 |